Calculated reactions, lowest barriers found (gas phase, no zero-point energy; products apart; machine-learned potential)

Reactions of C=C(OC(C)(C)O)N(C)C
  CC(=O)N(C)C.CC(C)=O   barrier 21 ± 1 kcal/mol, ΔE = -15 ± 1 kcal/mol  (loss of acetone)
  C=C(C)O.CC(=O)N(C)C   barrier 40 ± 1 kcal/mol, ΔE = -4 ± 1 kcal/mol
  C=C(O)N(C)C.CC(C)=O   barrier 44 ± 1 kcal/mol, ΔE = 9 ± 1 kcal/mol  (loss of acetone)
  C#CN(C)C.CC(C)(O)O   barrier 81 ± 1 kcal/mol, ΔE = 37 ± 1 kcal/mol
  C.C=C(OC(C)=O)N(C)C   barrier 88 ± 1 kcal/mol, ΔE = 2 ± 1 kcal/mol  (loss of methane)

---

Reactions of C=C(Br)CO/C=C/CC
  C=C(Br)CC(C=O)CC   barrier 30 ± 1 kcal/mol, ΔE = -18 ± 1 kcal/mol  ([3,3] sigmatropic shift)
  C/C=C/[C@H]1C[C@H](Br)CO1   barrier 82 ± 1 kcal/mol, ΔE = -19 ± 1 kcal/mol

---

Reactions of C/C=N\C(=S)OC#COC
  COC(=C=O)C(C)N=C=S   barrier 16 ± 1 kcal/mol, ΔE = -50 ± 1 kcal/mol  ([3,3] sigmatropic shift)
  COC#COC1=NCCS1   barrier 60 ± 1 kcal/mol, ΔE = -11 ± 1 kcal/mol

---

Reactions of CB1C=CCC(O)O1
  CB(O)/C=C\CC=O   barrier 35 ± 1 kcal/mol, ΔE = 10 ± 1 kcal/mol
  C=CCB(C)OC=O   barrier 61 ± 1 kcal/mol, ΔE = 9 ± 1 kcal/mol
  CB1C=CC=CO1.O   barrier 61 ± 1 kcal/mol, ΔE = 5 ± 1 kcal/mol  (loss of water)
  CB1C[C@H]2C[C@@H](O1)O2   barrier 77 ± 1 kcal/mol, ΔE = 15 ± 1 kcal/mol
  CB1O[C@H]2CC[C@@H]1O2   barrier 78 ± 1 kcal/mol, ΔE = 5 ± 1 kcal/mol
  C/C=C\B(C)OC=O   barrier 88 ± 1 kcal/mol, ΔE = 6 ± 1 kcal/mol

---

Reactions of C=COCC(=C)C1CC1
  C=C(CCC=O)C1CC1   barrier 32 ± 1 kcal/mol, ΔE = -17 ± 1 kcal/mol  ([3,3] sigmatropic shift)
  C=C(C)C1CC1.C=C=O   barrier 52 ± 1 kcal/mol, ΔE = 3 ± 1 kcal/mol  (loss of ketene)
  CC1CC(=C2CC2)CO1   barrier 56 ± 1 kcal/mol, ΔE = -8 ± 1 kcal/mol
  C=CCC(=C)COC=C   barrier 64 ± 2 kcal/mol, ΔE = -5 ± 1 kcal/mol
  C#C.C=C(CO)C1CC1   barrier 82 ± 1 kcal/mol, ΔE = 34 ± 1 kcal/mol  (loss of acetylene)
  C=C1COC(C)C12CC2   barrier 89 ± 1 kcal/mol, ΔE = -18 ± 1 kcal/mol

---

Reactions of C=C[SiH](C)C(C)=C=C(C)S
  CC#CC(C)(S)C/C=[SiH]\C   barrier 41 ± 1 kcal/mol, ΔE = 29 ± 1 kcal/mol  ([3,3] sigmatropic shift)
  C=C[SiH](C)/C(C)=C\C(C)=S   barrier 45 ± 1 kcal/mol, ΔE = -12 ± 1 kcal/mol  ([1,3] hydrogen shift)
  CC(S)=C=C1CCC[SiH]1C   barrier 99 ± 1 kcal/mol, ΔE = -15 ± 1 kcal/mol